[R]CC(=O)CC#N ([1,3] hydrogen shift): calculated barriers for 6 substituents R (electronic energies, gas phase; closed-shell steps only; lowest routes found; machine-learned potential, ±2 kJ/mol)

R = 2-oxopropyl: CC(=O)CCC(=O)CC#N → CC(=O)CC/C(O)=C\C#N

R,barrier / kJ/mol,reaction energy / kJ/mol
H,254,18
trifluoromethyl,262,15
formyl,264,12
aminomethyl,264,-1
chloro,266,14
2-oxopropyl,270,6